Computed reactions, easiest found (electronic energies, gas phase; reactants and products apart; from a machine-learned potential)

{
  "reactant": "C=CN(C)C.O=C(O)CO",
  "reactions_kcal_mol": [
    {
      "product": "CC(OC(=O)CO)N(C)C",
      "barrier": 5.9,
      "reaction_energy": -17.8,
      "error": 0.7,
      "type": "addition"
    },
    {
      "product": "CC(O/C(O)=C\\O)N(C)C",
      "barrier": 32.4,
      "reaction_energy": 10.4,
      "error": 0.7,
      "type": "addition"
    },
    {
      "product": "CN(C)CCOC(=O)CO",
      "barrier": 45.5,
      "reaction_energy": -9.7,
      "error": 0.7,
      "type": "addition"
    },
    {
      "product": "CN(C)CCOCC(=O)O",
      "barrier": 63.6,
      "reaction_energy": -8.4,
      "error": 0.7,
      "type": "addition"
    },
    {
      "product": "C=CN(C)CC(O)(O)CO",
      "barrier": 84.1,
      "reaction_energy": -3.1,
      "error": 0.7,
      "type": "addition"
    },
    {
      "product": "CN(C)C(CCO)C(=O)O",
      "barrier": 89.2,
      "reaction_energy": -17.7,
      "error": 0.8
    }
  ]
}

---

{
  "reactant": "CC(=O)O.CCCC(=O)O",
  "reactions_kcal_mol": [
    {
      "product": "CCCC(=O)OC(C)(O)O",
      "barrier": 14.1,
      "reaction_energy": 1.4,
      "error": 0.4,
      "type": "addition"
    },
    {
      "product": "CC(O)(O)CCCC(=O)O",
      "barrier": 84.0,
      "reaction_energy": 1.8,
      "error": 0.5,
      "type": "addition"
    }
  ]
}

---

{
  "reactant": "CC(=O)O.O=C(O)CO",
  "reactions_kcal_mol": [
    {
      "product": "CC(O)(O)OC(=O)CO",
      "barrier": 13.2,
      "reaction_energy": 4.1,
      "error": 0.4,
      "type": "addition"
    },
    {
      "product": "CC(=O)OC(O)(O)CO",
      "barrier": 13.8,
      "reaction_energy": 1.8,
      "error": 0.4,
      "type": "addition"
    },
    {
      "product": "CC(O)(O)OCC(=O)O",
      "barrier": 41.2,
      "reaction_energy": 3.6,
      "error": 0.4,
      "type": "addition"
    }
  ]
}

---

{
  "reactant": "CC(=O)O.CP(C)CC(=O)O",
  "reactions_kcal_mol": [
    {
      "product": "CP(C)CC(=O)OC(C)(O)O",
      "barrier": 13.2,
      "reaction_energy": 1.7,
      "error": 0.8,
      "type": "addition"
    },
    {
      "product": "CC(=O)OC(O)(O)CP(C)C",
      "barrier": 18.7,
      "reaction_energy": 3.3,
      "error": 0.8,
      "type": "addition"
    },
    {
      "product": "C=C(O)OC(C)(O)OP(C)C",
      "barrier": 65.2,
      "reaction_energy": 22.1,
      "error": 0.8
    },
    {
      "product": "CP(CC(=O)O)CC(C)(O)O",
      "barrier": 70.1,
      "reaction_energy": 1.0,
      "error": 0.8,
      "type": "addition"
    }
  ]
}

---

{
  "reactant": "CC(=O)O.O=C(O)COC(F)(F)F",
  "reactions_kcal_mol": [
    {
      "product": "CC(O)(O)OC(=O)COC(F)(F)F",
      "barrier": 12.2,
      "reaction_energy": 1.5,
      "error": 0.9,
      "type": "addition"
    },
    {
      "product": "CC(=O)OC(O)(O)COC(F)(F)F",
      "barrier": 13.4,
      "reaction_energy": -0.2,
      "error": 0.9,
      "type": "addition"
    },
    {
      "product": "CC(O)(O)O/C(O)=C/OC(F)(F)F",
      "barrier": 45.5,
      "reaction_energy": 27.2,
      "error": 0.9,
      "type": "addition"
    },
    {
      "product": "C=C(O)OC(O)(O)COC(F)(F)F",
      "barrier": 45.8,
      "reaction_energy": 26.9,
      "error": 0.9,
      "type": "addition"
    },
    {
      "product": "F.O=C(O)COC(F)(F)CC(=O)O",
      "barrier": 98.4,
      "reaction_energy": -0.9,
      "error": 0.9
    }
  ]
}

---

{
  "reactant": "CC(=O)O.O=C(O)Cc1cccs1",
  "reactions_kcal_mol": [
    {
      "product": "CC(O)(O)OC(=O)Cc1cccs1",
      "barrier": 13.1,
      "reaction_energy": 0.8,
      "error": 0.9,
      "type": "addition"
    },
    {
      "product": "CC(=O)OC(O)(O)Cc1cccs1",
      "barrier": 15.8,
      "reaction_energy": 0.0,
      "error": 0.9,
      "type": "addition"
    },
    {
      "product": "CC(=O)OC(=O)Cc1cccs1.O",
      "barrier": 29.6,
      "reaction_energy": 11.0,
      "error": 0.9
    }
  ]
}